Computed reactions, easiest found (electronic energies, gas phase; reactants and products apart; closed-shell steps only; from a machine-learned potential)

Start: C=CCO/C(O)=C(\F)S
* C=CCC(F)(S)C(=O)O, activation energy 21.1 ± 0.7 kcal/mol, ΔE -36.3 ± 0.6 kcal/mol
* C[C@H]1COC(=O)[C@@]1(F)S, activation energy 39.4 ± 0.6 kcal/mol, ΔE -47.3 ± 0.6 kcal/mol
* C=CCOC(=O)C(F)S, activation energy 47.4 ± 0.6 kcal/mol, ΔE -23.5 ± 0.6 kcal/mol
* C=CCOC(=O)C(F)=S.[H][H], activation energy 54.6 ± 0.6 kcal/mol, ΔE 7.7 ± 0.6 kcal/mol
* C=CCOC(O)=C=S.F, activation energy 58.2 ± 0.6 kcal/mol, ΔE 23.1 ± 0.6 kcal/mol

* * *

Start: C=C(C)C(=C)F.O=COC1CN1
* C=C(F)C(=C)C[C@H](O)O[C@@H]1CN1, activation energy 41.6 ± 0.9 kcal/mol, ΔE 0.1 ± 0.8 kcal/mol
* C=C(F)[C@H](C)CN1C[C@@H]1OC=O, activation energy 51.8 ± 0.8 kcal/mol, ΔE -15.8 ± 0.9 kcal/mol
* CC(C)=C(F)C[C@H]1N[C@@H]1OC=O, activation energy 57.1 ± 0.8 kcal/mol, ΔE -24.9 ± 0.8 kcal/mol
* CC(C)=C(F)CN1CC1OC=O, activation energy 59.9 ± 0.9 kcal/mol, ΔE -16.8 ± 0.8 kcal/mol

* * *

Start: CSC(C)(O)Cl.N=C/C=C/CO
* C[C@](O)(Cl)SC[C@H](/C=C\N)CO, activation energy 41.9 ± 0.8 kcal/mol, ΔE -22.1 ± 0.8 kcal/mol

* * *

Start: CC#CC(C)(S)CS
* C=S.CC=C=C(C)S, activation energy 45.0 ± 0.6 kcal/mol, ΔE 28.5 ± 0.6 kcal/mol
* CC1SCC2(C)[SH+][C-]12, activation energy 56.3 ± 2.1 kcal/mol, ΔE 20.4 ± 0.6 kcal/mol
* C/C=C1/SC1(C)CS, activation energy 58.6 ± 0.6 kcal/mol, ΔE -9.9 ± 0.6 kcal/mol
* CC(S)=C=C(C)CS, activation energy 59.0 ± 2.1 kcal/mol, ΔE -0.9 ± 0.6 kcal/mol
* C=C(C#CC)CS.S, activation energy 62.8 ± 2.1 kcal/mol, ΔE 19.3 ± 0.6 kcal/mol
* C/C=C1/SCC1(C)S, activation energy 70.5 ± 0.6 kcal/mol, ΔE -15.0 ± 0.6 kcal/mol
* C=S.CC#CC(C)S, activation energy 79.5 ± 0.6 kcal/mol, ΔE 29.4 ± 0.6 kcal/mol
* CC#CC(C)=S.CS, activation energy 79.9 ± 0.6 kcal/mol, ΔE 18.9 ± 0.6 kcal/mol

* * *

Start: O=NC1=COC1.SCC1NN1
* O/N=C1/CO[C@H]1N1N[C@H]1CS, activation energy 14.3 ± 0.8 kcal/mol, ΔE -37.6 ± 0.8 kcal/mol
* O/N=C1\COC1SCC1NN1, activation energy 36.2 ± 2.1 kcal/mol, ΔE -37.4 ± 0.8 kcal/mol

* * *

Start: C[C@H]1ON[C@@H]1O.O=C(O)CCF
* C[C@H]1ON[C@@H]1OC(=O)CCF.O, activation energy 49.1 ± 0.8 kcal/mol, ΔE 0.8 ± 0.8 kcal/mol

* * *

Start: C=CC(C)F.COc1coc(=O)s1
* CO[C@H]1SC(=O)O[C@@H]1C/C=C(\C)F, activation energy 36.1 ± 0.9 kcal/mol, ΔE -29.6 ± 0.9 kcal/mol
* COC1=COC(O)(C/C=C(\C)F)S1, activation energy 49.0 ± 0.9 kcal/mol, ΔE -0.6 ± 0.9 kcal/mol
* COC1=COC(O)(C/C=C(/C)F)S1, activation energy 49.2 ± 0.9 kcal/mol, ΔE -1.8 ± 0.9 kcal/mol
* COC1=COC(OC/C=C(\C)F)S1, activation energy 59.0 ± 0.9 kcal/mol, ΔE 15.1 ± 0.9 kcal/mol

* * *

Start: C=C1[C@](C)(O)[C@H](CC)[C@@]1(C)S
* C=C[C@](C)(O)[C@H](CC)C(C)=S, activation energy 57.8 ± 2.1 kcal/mol, ΔE -3.1 ± 0.8 kcal/mol
* CC[C@@H]1[C@@](C)(S)[C@]2(C)O[C@]12C, activation energy 65.2 ± 0.8 kcal/mol, ΔE 5.4 ± 0.8 kcal/mol
* C=C[C@](C)(S)[C@@H](CC)C(C)=O, activation energy 73.2 ± 0.8 kcal/mol, ΔE -12.0 ± 0.8 kcal/mol
* C.C=C1C(=O)[C@H](CC)[C@@]1(C)S, activation energy 90.6 ± 0.8 kcal/mol, ΔE 7.9 ± 0.8 kcal/mol